Computed reactions and their energies (electronic energies, gas phase; relative to separate molecules; ±0.8 kcal/mol)

reactant: Cl[C:3]1=N[C:4]1(Cl)[Cl:5].S=C(Cl)O[CH:2]=[CH2:1]
product: S=C(Cl)O[C@H:2]([CH2:1][C@@:3]1(Cl)N=[C:4]1Cl)[Cl:5]
bonds: broken C4–Cl5; formed C1–C3, C2–Cl5
reaction energy: -31 kcal/mol

reactant: Cl[C:3]1=N[C:4]1(Cl)Cl.S=C(Cl)O[CH:2]=[CH2:1]
product: S=C(Cl)O[C@@H:2]1[CH2:1][C@:3]1(Cl)N=[C:4](Cl)Cl
bonds: broken C3–C4; formed C1–C3, C2–C3
reaction energy: -36 kcal/mol

reactant: ClC1(Cl)[C:3](Cl)=[N:4]1.S=C(Cl)O[CH:2]=[CH2:1]
product: S=C(Cl)O[C@@H:2]1[CH2:1][C@:3]2(Cl)C(Cl)(Cl)[N:4]12
bonds: formed C1–C3, C2–N4
reaction energy: -23 kcal/mol

reactant: ClC1(Cl)[C:4](Cl)=[N:5]1.S=[C:3](Cl)[O:2]C=[CH2:1]
product: S=[C:3](Cl)[N:5]1C(Cl)(Cl)[C:4]1(Cl)[CH2:1]C=[O:2]
bonds: broken O2–C3; formed C1–C4, C3–N5
reaction energy: -39 kcal/mol